Addition: 25 computed examples (gas phase, no zero-point energy; relative to separate molecules; closed-shell steps only; from a machine-learned potential)

(barrier, reaction energy; kJ/mol)
- CN(C)/C=C/c1ccccc1.[SiH4] → CN(C)C([SiH3])/C=C1/C=CC=CC1: 187 ± 4, 47 ± 4
- C/C=C\SP.C[C@@H]1N=N[C@@H]1C → C=C[C@@H](SP)N1N[C@@H](C)[C@H]1C: 144 ± 3, -39 ± 3
- CC/C=C\N(C)C.[SiH4] → CCC([SiH3])CN(C)C: 185 ± 2, -119 ± 2
- C=C1CPN1C.CC(=S)NO → C=C1CP([NH+](O)C(C)[S-])N1C: 125 ± 3, -3 ± 3
- C=CN(C)C.COO → COOC(C)N(C)C: 110 ± 2, -85 ± 2
- Br.Cc1ccc(/C=C/N(C)C)cc1 → CC1=CC/C(=C/C(Br)N(C)C)C=C1: 81 ± 4, 45 ± 4
- CP(C)C.O=C=C[SiH3] → CP(C)CC([SiH3])C=O: 308 ± 9, -50 ± 2
- CN(C)/C=C/C(C)(C)C.Cl → CN(C)CC(Cl)C(C)(C)C: 160 ± 3, -52 ± 3
- CN(C)/C=C/S.N → CN(C)C(N)CS: 224 ± 2, -51 ± 2
- CN(C)/C=C/Br.NO → CN(C)CC(Br)ON: 238 ± 2, -65 ± 2
- C=COC.CP(C)C=C=O → C=COCC(C=O)P(C)C: 270 ± 3, -68 ± 3
- Br.CN(C)/C=C/c1ccccc1 → CN(C)C(Br)Cc1ccccc1: 8 ± 4, -84 ± 4
- O=C=CC(=O)O.[SiH4] → O=C(O)/C=C/O[SiH3]: 128 ± 2, -170 ± 2
- CN(C)/C=C\Cl.CN(C)C → CN(C)CC(CCl)N(C)C: 329 ± 3, -89 ± 3
- COC(=O)C=C=O.P → COC(=O)CC(=O)P: 220 ± 2, -83 ± 2
- CC(=O)OC=C=O.CO → CO/C(O)=C/OC(C)=O: 115 ± 2, -86 ± 2
- COCC=C=O.c1ccncc1 → COCC#COC1CC=CC=N1: 280 ± 4, 195 ± 4
- O=C=CC1CC1.c1c[nH]cn1 → O=C(CC1CC1)C1C=NC=N1: 169 ± 3, -48 ± 3
- C=CC=C=O.Oc1ccccc1 → O=C=CCCC1C=CC=CC1=O: 169 ± 2, -11 ± 2
- BO.CN(C)C=C=O → BO/C(O)=C/N(C)C: 154 ± 2, -76 ± 2
- NCC=C=O.O=CO → NC/C=C(\O)OC=O: 45 ± 2, -54 ± 2
- CN.O=C=CC(F)F → NCC(=O)CC(F)F: 243 ± 2, -132 ± 2
- C=C=O.CP(C)C → C=C(O)CP(C)C: 307 ± 2, -67 ± 2
- BC.O=C=CCl → BCC(=O)CCl: 211 ± 2, -148 ± 2
- CP(C)C=C=O.S → CP(C)CC(=O)S: 147 ± 2, -105 ± 2